Computed reactions and their energies (gas phase, no zero-point energy; reactants and products apart; machine-learned potential, ±3 kJ/mol)

From CN(C)C(=S)C(=O)C=O

| product | reaction energy (kJ/mol) |
|---|---|
| CN(C)[C]SC=O.[C-]#[O+] | 159 |
| C/N=C(/SC)C(=O)C=O | 39 |
| CN1CC(O)(C=O)C1=S | 8 |

From CC(O)(P)OP.CCCN=N

| product | reaction energy (kJ/mol) |
|---|---|
| CC(=O)P.CCCN=N.OP | 27 |
| CCCN(N)POC(C)(O)P | -130 |
| CC(=O)P.CCC[NH+](N)P[O-] | -54 |